[1,4] hydrogen shift: 12 computed examples (gas phase, electronic energies; closed-shell steps only; from a machine-learned potential)

(reaction energy, barrier; kcal/mol)
CCS/C(C(=O)C#N)=C(\O)Cl → CC[SH+]/C(C(=O)C#N)=C(\[O-])Cl: 11 ± 1, 15 ± 1
O=c1[nH]occ1O → [O-]c1co[nH+]c1O: 24 ± 1, 27 ± 1
CC(C)=C(C)OS → C/C(=[O+]/[S-])C(C)C: 12 ± 1, 34 ± 1
C=C1OC=NC(=C=O)N1C → C=C1OC=N/C(=C\[O-])[N+]1=C: 16 ± 1, 35 ± 1
C=C/C(=C\N)N(P)CC(C)S → C=C[C-](CN)[N+](=P)CC(C)S: 15 ± 1, 38 ± 1
C=C(OP)OCC(=O)PC → CPC(=O)C/[O+]=C(/C)O[PH-]: 19 ± 1, 40 ± 1
O=C(C=S)/C=N\C1CC1 → [O-]C(=C=NC1CC1)C=[SH+]: 23 ± 1, 48 ± 2
C=C1CC(=S)C(O)N1 → CC1=[NH+]C(O)=C([S-])C1: 7 ± 1, 64 ± 1
CC(CS)N(P)C#N → CC(CS)N([PH-])C#[NH+]: 44 ± 2, 64 ± 1
C=C=C1OCS1 → C=C[C-]1OC=[S+]1: 9 ± 1, 72 ± 1
CC#CC(O)/C=C/S(C)=O → C=S(=O)=CCC(O)C#CC: 43 ± 1, 73 ± 1
Nc1on(CF)c(=O)c1F → NC1O/[N+](=C/F)C([O-])=C1F: 49 ± 1, 81 ± 1